Calculated reaction path (gas phase, electronic energies; ±0.7 kcal/mol)

C=C=C1C(C)CSP1CO → C=CC1=PSCC1C.C=O (loss of formaldehyde)

Reactant (Å):
C -1.7 -1.7 -1.7
C -1.1 -1.0 -0.8
C -0.4 -0.3 0.1
C 1.1 -0.1 0.1
C 1.8 -1.0 -0.9
C 1.5 -0.4 1.5
S 0.4 0.4 2.7
P -1.3 0.5 1.5
C -1.2 2.2 0.8
O -2.1 2.4 -0.2
H -1.9 -2.7 -1.6
H -2.2 -1.2 -2.6
H 1.3 0.9 -0.1
H 1.5 -0.8 -1.9
H 2.9 -0.8 -0.8
H 1.6 -2.1 -0.7
H 1.6 -1.5 1.8
H 2.5 0.0 1.7
H -0.2 2.5 0.6
H -1.5 2.9 1.6
H -1.9 1.7 -0.9

Transition state (Å), 35 kcal/mol above it:
C -1.7 -1.1 -1.8
C -1.2 -0.3 -0.9
C -0.4 -0.3 0.2
C 1.1 -0.2 0.2
C 1.7 -1.2 -0.8
C 1.7 -0.4 1.6
S 0.6 0.5 2.8
P -1.2 0.3 1.7
C -1.4 2.2 0.7
O -1.8 2.1 -0.5
H -1.6 -2.1 -1.8
H -2.3 -0.7 -2.6
H 1.4 0.8 -0.2
H 1.3 -1.1 -1.8
H 2.8 -1.1 -0.9
H 1.5 -2.2 -0.5
H 1.6 -1.5 1.8
H 2.7 -0.1 1.7
H -0.4 2.6 0.9
H -2.2 2.6 1.4
H -1.5 1.0 -1.0

Product (Å), at 0 kcal/mol:
C -2.3 -1.5 -0.9
C -1.3 -0.6 -0.8
C -0.4 -0.4 0.3
C 1.0 -0.1 0.1
C 1.6 -0.8 -1.1
C 1.8 -0.5 1.4
S 0.8 -0.0 2.8
P -1.1 -0.4 1.9
C -0.9 2.8 0.4
O -0.6 2.8 -0.7
H -2.5 -2.2 -0.1
H -3.0 -1.5 -1.8
H 1.1 1.0 -0.1
H 1.1 -0.5 -2.0
H 2.7 -0.6 -1.2
H 1.5 -1.9 -1.0
H 1.9 -1.6 1.4
H 2.7 0.0 1.4
H -0.3 2.6 1.3
H -2.0 3.0 0.7
H -1.2 0.1 -1.7

Changing bonds at start, saddle and product (Å; atoms numbered as listed): P8-C9 1.87, 2.20, 3.51; O10-H21 0.96, 1.28, 2.93; C2-H21 2.83, 1.29, 1.09